Calculated barriers for different R in [R]c1ccccc1 with hydrogen chloride (addition) (gas phase, no zero-point energy; relative to separate molecules; lowest routes found; machine-learned potential, ±3 kJ/mol)

R = aminomethyl: Cl.NCc1ccccc1 → NCC1=CCC(Cl)C=C1

R,barrier / kJ/mol,reaction energy / kJ/mol
dihydroxyboryl,200,64
aminomethyl,201,60
methoxy,207,59
cyclopropyl,207,65
fluoromethyl,208,61
amino,209,65
2-hydroxyethyl,212,69
formyl,212,61
carbamoyl,212,66